Computed barriers for different R in [R]c1ccco1 with hydrogen sulfide (addition) (electronic energies, gas phase; relative to separate molecules; lowest routes found)

R = trimethylsilyl: C[Si](C)(C)c1ccco1.S → C[Si](C)(C)[C@H]1OC=C[C@@H]1S

barrier, reaction energy (kJ/mol)
- dihydroxyboryl  194 ± 3  16 ± 3
- trimethylsilyl  179 ± 3  13 ± 3
- H  193 ± 2  -10 ± 2
- isopropyl  191 ± 3  -8 ± 3
- difluoromethyl  208 ± 9  -20 ± 3
- dimethylphosphino  200 ± 3  -1 ± 3
- silyl  190 ± 2  15 ± 2
- cyclobutyl  193 ± 3  -8 ± 3